Loss of methanol, calculated (gas phase, no zero-point energy; closed-shell steps only; ±0.6 kcal/mol)

(barrier; kcal/mol)
CO[C@H](O)[C@](C)(O)CN → CC(O)(C=O)CN.CO: 52
COC1CNC=C1B(C)CF → CB(CF)c1cc[nH]c1.CO: 56
CO/C([O-])=C\c1ccc(C)cc1 → CO.Cc1c[c-]c(C=C=O)cc1: 56
COC(=O)PC1(C)CO1 → CC1(P=C=O)CO1.CO: 59
C#CSC(N)(CF)OC → C#CSC(=N)CF.CO: 59
CNC/N=C(\N)OC → CNCN=C=N.CO: 63
C=C/C=C(\COC)C(=O)OC(F)(F)F → C=C=CC(=C)C(=O)OC(F)(F)F.CO: 63
COC1(C)CNC1 → C=C1CNC1.CO: 73
CO[C@]1(C)C[C@@H]1Cl → C=C1CC1Cl.CO: 78
C=C1C(C)=CC1OC → C=C1C=CC1=C.CO: 82